Isomers by computed energy, kcal/mol (gas phase, no zero-point energy; best shapes found; ±0.6 kcal/mol)

CO[C@@H](N)[Si@](O)(F)NS < CO[Si@@](F)(NO)[C@@H](N)S < CO[C@@H](N)[Si@](F)(S)ON < CO[C@@H](N)[Si@](F)(S)NO
0.0, 29.8, 37.0, 48.8

O[C@]12CCO[C@@H]1[SiH2]CC2 < C=C[C@@]1(O)CCO[C@@H]1[SiH3] < C=CC(=O)C([SiH3])OCC < C=CC(=O)CCOC[SiH3] < C[C@H]1[SiH2][C@H]2OCC[C@@]21O < C=CC(O)(C=C)C(O)[SiH3] < C/C=C(\O)CCOC=[SiH2]
0.0, 19.3, 23.2, 24.8, 26.0, 30.0, 50.5